Lowest calculated barriers found (gas phase, electronic energies; reactants and products apart; closed-shell steps only; from a machine-learned potential)

Reactions of C=C=C(SC=O)C(C)=S
→ C=CC1=C(C)SS1.[C-]#[O+]: barrier 33 ± 1 kcal/mol   reaction energy -17 ± 1 kcal/mol  (loss of carbon monoxide)
→ C=C(C=O)C(=S)C(C)=S: barrier 36 ± 1 kcal/mol   reaction energy -10 ± 1 kcal/mol  ([1,3] shift of a group)
→ CC#CC(C)=S.O=C=S: barrier 38 ± 1 kcal/mol   reaction energy -14 ± 1 kcal/mol
→ CC(=S)C#CCOC=S: barrier 41 ± 1 kcal/mol   reaction energy 14 ± 1 kcal/mol  ([3,3] sigmatropic shift)
→ C=C=C1SC(O)SC1=C: barrier 45 ± 1 kcal/mol   reaction energy 1 ± 1 kcal/mol
→ C#C[C@]1(C(C)=S)S[C@@H]1O: barrier 48 ± 1 kcal/mol   reaction energy 15 ± 1 kcal/mol

Reactions of C=C/N=C1\CCOCC1[SiH3]
→ C=CN([SiH3])C1=CCOCC1: barrier 27 ± 1 kcal/mol   reaction energy -8 ± 1 kcal/mol  ([1,3] shift of a group)
→ C/C=N/C1=CCOCC1[SiH3]: barrier 67 ± 1 kcal/mol   reaction energy -2 ± 1 kcal/mol  ([1,5] hydrogen shift)
→ C=C/N=C(\C=C)C([SiH3])CO: barrier 73 ± 1 kcal/mol   reaction energy 13 ± 1 kcal/mol

Reactions of CPCC(C)(C=N)CC=O
→ CPC[C@]1(C)C=CO[C@@H]1N: barrier 37 ± 1 kcal/mol   reaction energy -3 ± 1 kcal/mol
→ CPC[C@]1(C)C=N[C@H](O)C1: barrier 42 ± 1 kcal/mol   reaction energy -10 ± 1 kcal/mol
→ CPC[C@]1(C)C=N[C@@H](O)C1: barrier 42 ± 1 kcal/mol   reaction energy -10 ± 1 kcal/mol
→ CP1CC(C)(CC=O)CN1: barrier 57 ± 1 kcal/mol   reaction energy -21 ± 1 kcal/mol
→ C=C(C=N)CPC.C=CO: barrier 58 ± 1 kcal/mol   reaction energy 28 ± 1 kcal/mol
→ CP(C=O)CC(C)(C)C=N: barrier 66 ± 1 kcal/mol   reaction energy -3 ± 1 kcal/mol
→ CPCC(C)(C)/C=N\C=O: barrier 91 ± 1 kcal/mol   reaction energy -2 ± 1 kcal/mol
→ C#N.CPCC(C)CC=O: barrier 101 ± 1 kcal/mol   reaction energy 9 ± 1 kcal/mol  (loss of hydrogen cyanide)

Reactions of BC(O)=C=CC(=O)Br
→ BC(O)=C=C=C=O.Br: barrier 45 ± 1 kcal/mol   reaction energy 31 ± 1 kcal/mol  (loss of hydrogen bromide)
→ OC1=C=CC(Br)OB1: barrier 49 ± 1 kcal/mol   reaction energy -13 ± 1 kcal/mol
→ B=CC(=O)/C=C(\O)Br: barrier 52 ± 1 kcal/mol   reaction energy -5 ± 1 kcal/mol
→ BC(=O)C1=CC1(O)Br: barrier 54 ± 1 kcal/mol   reaction energy 35 ± 1 kcal/mol
→ BC(O)=C=C=C(O)Br: barrier 70 ± 1 kcal/mol   reaction energy 25 ± 1 kcal/mol  ([1,3] hydrogen shift)

Reactions of CS[C@H]([SiH3])[C@H](N)Cl
→ CSC([SiH3])C=N.Cl: barrier 20 ± 1 kcal/mol   reaction energy 18 ± 1 kcal/mol  (loss of hydrogen chloride)
→ CS/C=C/N.[SiH3]Cl: barrier 25 ± 1 kcal/mol   reaction energy -3 ± 1 kcal/mol
→ CS/C([SiH3])=C\N.Cl: barrier 27 ± 1 kcal/mol   reaction energy 12 ± 1 kcal/mol  (loss of hydrogen chloride)
→ CS[C@@H](Cl)[C@@H](N)[SiH3]: barrier 49 ± 1 kcal/mol   reaction energy 8 ± 1 kcal/mol

Reactions of CCNCCOCN
→ C=N.CCNCCO: barrier 60 ± 1 kcal/mol   reaction energy 19 ± 1 kcal/mol

Reactions of CC#CN(C)C(CCl)[SiH2]O
→ C/C=C1/O[SiH2]C(CCl)N1C: barrier 33 ± 1 kcal/mol   reaction energy -23 ± 1 kcal/mol
→ CC=C=NC.O[SiH2]/C=C/Cl: barrier 44 ± 1 kcal/mol   reaction energy 5 ± 1 kcal/mol
→ CC=C=NC.O[SiH2]/C=C\Cl: barrier 51 ± 1 kcal/mol   reaction energy 5 ± 1 kcal/mol
→ CC=C=NC.O/[SiH]=C\CCl: barrier 65 ± 1 kcal/mol   reaction energy 25 ± 1 kcal/mol

Reactions of C=C=CC1CC(N)=CN1
→ C=C1[C@H]2N[C@@H]3C[C@@]2(N)[C@H]13: barrier 36 ± 1 kcal/mol   reaction energy 13 ± 1 kcal/mol

Reactions of CNC(N)C(C)(C)N
→ CC(C)(N)C=N.CN: barrier 54 ± 1 kcal/mol   reaction energy 17 ± 1 kcal/mol  (loss of methylamine)
→ C/N=C/C(C)(C)N.N: barrier 54 ± 1 kcal/mol   reaction energy 10 ± 1 kcal/mol  (loss of ammonia)
→ C/N=C\N.C[C-](C)[NH3+]: barrier 71 ± 1 kcal/mol   reaction energy 78 ± 1 kcal/mol

Reactions of C=CC([SiH3])=S
→ C/C=C1\[SiH2]S1: barrier 49 ± 1 kcal/mol   reaction energy -14 ± 1 kcal/mol
→ C=CC(=[SiH2])S: barrier 52 ± 2 kcal/mol   reaction energy 17 ± 1 kcal/mol  ([1,3] hydrogen shift)
→ [SiH3][C@]12C[C@H]1S2: barrier 54 ± 1 kcal/mol   reaction energy 19 ± 1 kcal/mol
→ C=C=C([SiH3])S: barrier 62 ± 1 kcal/mol   reaction energy 12 ± 1 kcal/mol  ([1,3] hydrogen shift)

Reactions of C=CC(=C)NO.COn1oc(=O)oosc1=O
→ CON1OC2(CC=C(NO)CO2)OOSC1=O: barrier 31 ± 1 kcal/mol   reaction energy -23 ± 1 kcal/mol  ([4+2] cycloaddition)

Reactions of CC1=C(C)C(=S)COC1
→ CC1=COCC(S)=C1C: barrier 60 ± 1 kcal/mol   reaction energy 2 ± 1 kcal/mol  ([1,5] hydrogen shift)
→ CC1=C(C)C(S)=COC1: barrier 60 ± 1 kcal/mol   reaction energy 4 ± 1 kcal/mol  ([1,3] hydrogen shift)
→ C=C1[C@@]2(C)COC[C@@]12S: barrier 63 ± 2 kcal/mol   reaction energy 29 ± 1 kcal/mol
→ C=C(C)C(C)=C=S.C=O: barrier 65 ± 1 kcal/mol   reaction energy 37 ± 1 kcal/mol  (retro-[4+2] cycloaddition)
→ C=C1COCC(S)=C1C: barrier 67 ± 1 kcal/mol   reaction energy 5 ± 1 kcal/mol  ([1,5] hydrogen shift)
→ C=C(C)C(C)C(=S)C=O: barrier 81 ± 1 kcal/mol   reaction energy 8 ± 1 kcal/mol